Calculated relative energies of isomers, kcal/mol (electronic energies, gas phase; best shapes found; machine-learned potential, ±0.6 kcal/mol)

isomer,energy
O=C1OPCCC1CCl,0
ClCOC1=CCCPO1,27
Cl[C@]12OC[C@@H]1CCPO2,37
O=PCC/C=C/OCCl,38
C=PO/C(=C\C)OCCl,44
C=CC(OCCl)OP=C,48
C=C/C=C(\OP)OCCl,56
ClCOC1=[O+][P-]CCC1,57